Computed activation energies (electronic energies, gas phase)

**O=C1N[C@H](c2ccccc2)[C@@H]1c1ccncc1**
1. C(=C/c1ccncc1)/c1ccccc1.N=C=O; activation energy 51 ± 1 kcal/mol
2. OC1=N[C@H](c2ccccc2)[C@@H]1c1ccncc1; activation energy 64 ± 1 kcal/mol

* * *

**CC(=O)N[C@H]1C(=O)N[C@@H]1OC(C)=O**
1. CC(=O)N/C=C/OC(C)=O.N=C=O; activation energy 46 ± 1 kcal/mol
2. CC(=O)NC=C=O.CC(=O)OC=N; activation energy 61 ± 1 kcal/mol
3. C.CC(=O)O[C@H]1NC(=O)[C@@H]1N=C=O; activation energy 88 ± 1 kcal/mol

* * *

**O=C1N[C@H](c2ccc(F)cc2)[C@H]1B(O)O**
1. N=Cc1ccc(F)cc1.O=C=CB(O)O; activation energy 54 ± 2 kcal/mol
2. O=C1N[C@H]2[C@H]1B(O)O[C@]21C=CC(F)=CC1; activation energy 100 ± 1 kcal/mol
3. O=C=NC(CB(O)O)c1ccc(F)cc1; activation energy 101 ± 1 kcal/mol
4. O=C(CB(O)O)/N=C\c1ccc(F)cc1; activation energy 115 ± 1 kcal/mol

* * *

**O=C1N[C@H](S)[C@H]1CCl**
1. NC(=O)C(C=S)CCl; activation energy 43 ± 1 kcal/mol
2. O=C1N=CC1CCl.S; activation energy 64 ± 1 kcal/mol
3. C=C1C(=O)NC1S.Cl; activation energy 65 ± 1 kcal/mol
4. OC1=N[C@H](S)[C@H]1CCl; activation energy 66 ± 1 kcal/mol
5. O=C1NC=C1CCl.S; activation energy 68 ± 1 kcal/mol
6. O=C(CCCl)NC=S; activation energy 73 ± 1 kcal/mol
7. O=CN1[C@H](S)[C@H]1CCl; activation energy 100 ± 2 kcal/mol